Calculated reactions, lowest barriers found (gas phase, electronic energies; products apart; closed-shell steps only)

**CO[C@@H]1CC[C@H](F)C1=O**

| product | barrier (kcal/mol) | reaction energy (kcal/mol) | kind |
|---|---|---|---|
| C=O.OC1=CCCC1F | 56.7 ± 0.6 | 14.5 ± 0.6 | loss of formaldehyde |
| COC1CC=CC1=O.F | 62.2 ± 0.6 | 4.8 ± 0.6 | loss of hydrogen fluoride |
| CO.O=C1C=CCC1F | 71.8 ± 0.6 | 10.8 ± 0.6 | loss of methanol |
| C=CC(F)/C(O)=C\OC | 87.5 ± 2.1 | 28.6 ± 0.6 |  |
| C.O=C1CCC(F)C1=O | 88.6 ± 2.1 | 1.7 ± 0.6 | loss of methane |
| COC1=C(O)C(F)CC1 | 92.6 ± 0.7 | 2.0 ± 0.6 | [1,3] hydrogen shift |

**N[C@@H]1CC[C@@H](C2CCC2)C1=O**

| product | barrier (kcal/mol) | reaction energy (kcal/mol) | kind |
|---|---|---|---|
| C1=CCC1.NC1CCC=C1O | 64.5 ± 0.8 | 38.0 ± 0.8 |  |
| NC1CCC(C2CCC2)=C1O | 77.1 ± 0.8 | 9.2 ± 0.8 | [1,3] hydrogen shift |
| NC(C=O)C/C=C/C1CCC1 | 86.8 ± 0.8 | 21.8 ± 0.8 |  |
| CCC(C(=O)C=N)C1CCC1 | 105.8 ± 0.8 | 14.7 ± 0.8 |  |